Easiest computed reactions found for C[Si](C)(Cl)CB(O)O, by partner (gas phase, electronic energies; relative to separate molecules; closed-shell steps only; ±0.04 eV)

| partner | products | barrier (eV) | reaction energy (eV) |
|---|---|---|---|
| N,N-dimethylvinylamine | CC(OB(O)C[Si](C)(C)Cl)N(C)C | 0.95 | -0.64 |
| phosphaethene | CPOB(O)C[Si](C)(C)Cl | 1.48 | -1.48 |
| cyclopentadiene | C[Si](C)(Cl)CB(O)OC1C=CCC1 | 2.32 | -0.29 |
| vinyl alcohol | C[Si](C)(Cl)CB(O)OCCO | 2.79 | -0.48 |